Computed reactions, easiest found (electronic energies, gas phase; products apart; closed-shell steps only; machine-learned potential)

reaction, barrier, reaction energy (kJ/mol)
BOC(C)(C[SiH3])C(C)C >> BO[SiH3].C=C(C)C(C)C  154 ± 3  -11 ± 3
BOC(C)(C[SiH3])C(C)C >> C/C(=[O+]\[BH2-]C[SiH3])C(C)C  210 ± 3  +93 ± 3
BOC(C)(C[SiH3])C(C)C >> BO.C/C(=C\[SiH3])C(C)C  243 ± 3  +59 ± 3
BOC(C)(C[SiH3])C(C)C >> BO.CC(C)=C(C)C[SiH3]  251 ± 3  +55 ± 3
BOC(C)(C[SiH3])C(C)C >> B=O.CC(C)C(C)C[SiH3]  307 ± 3  -18 ± 3
BOC(C)(C[SiH3])C(C)C >> BO[C@]1(C)C[SiH2]C[C@@H]1C.[H][H]  336 ± 3  +47 ± 3
CCC1OC(C)=C1NC >> CC/C=C(/NC)C(C)=O  127 ± 3  -110 ± 3
CCC1OC(C)=C1NC >> CCCOC(C)=C=NC  395 ± 3  +23 ± 3
C[C@H](O)[C@]1(N)[C@H](C)CO[C@H]1F >> C[C@@H]1CO[C@@H](C)[C@@]1(N)[C@@H](O)F  271 ± 3  -13 ± 3
C[C@H](O)[C@]1(N)[C@H](C)CO[C@H]1F >> C[C-]1CO[C@@H](F)[C@]1([NH3+])[C@H](C)O  309 ± 3  +282 ± 3
C[C@H](O)[C@]1(N)[C@H](C)CO[C@H]1F >> C[C-](O)[C@]1([NH3+])[C@H](C)CO[C@H]1F  315 ± 3  +300 ± 3
C[C@H](O)[C@]1(N)[C@H](C)CO[C@H]1F >> C=C(C)[C@](N)([C@@H](O)F)[C@H](C)O  371 ± 3  +30 ± 3
C[C@H](O)[C@]1(N)[C@H](C)CO[C@H]1F >> C.C[C@@H]1CO[C@@H](F)[C@]1(N)C=O  373 ± 3  +49 ± 3
C[C@H](O)[C@]1(N)[C@H](C)CO[C@H]1F >> CC(C)[C@](N)(C(=O)F)[C@H](C)O  389 ± 9  -48 ± 3
C[C@H](O)[C@]1(N)[C@H](C)CO[C@H]1F >> CC=O.C[C@@H]1CO[C@@H](F)[C@H]1N  393 ± 3  +58 ± 3
C[C@H](O)[C@]1(N)[C@H](C)CO[C@H]1F >> CCCO[C@@H](F)C(=N)[C@H](C)O  424 ± 3  +48 ± 3